Calculated start, saddle point and product (gas phase, no zero-point energy; ±0.018 eV)

C1C[SiH2]C[SiH2]C1 → C=[SiH]CCC[SiH3]

18
reactant, positions in Å
C 0.401 -0.882 -1.291
C -0.292 0.467 -1.539
Si -1.447 0.996 -0.160
C -0.497 0.981 1.448
Si 0.515 -0.586 1.556
C 1.363 -0.856 -0.093
H 0.952 -1.172 -2.188
H -0.355 -1.657 -1.135
H 0.465 1.243 -1.681
H -0.862 0.425 -2.471
H -2.013 2.331 -0.453
H -2.565 0.028 -0.074
H 0.187 1.834 1.455
H -1.166 1.087 2.304
H 1.518 -0.517 2.642
H -0.382 -1.733 1.828
H 2.105 -0.065 -0.242
H 1.924 -1.793 -0.046

18
transition state, 3.05 eV above the reactant
C 0.524 -0.911 -1.251
C -0.380 0.323 -1.409
Si -1.571 0.344 0.040
C 0.162 1.533 1.361
Si 0.499 -0.164 1.483
C 1.414 -0.854 0.007
H 1.156 -1.028 -2.132
H -0.107 -1.803 -1.202
H 0.216 1.232 -1.469
H -0.965 0.229 -2.327
H -2.394 1.434 0.585
H -2.620 -0.620 -0.462
H 0.794 2.128 0.713
H -0.343 2.087 2.142
H 0.441 -1.016 2.691
H -1.073 -0.787 1.042
H 2.245 -0.165 -0.166
H 1.848 -1.833 0.215

18
product, 2.31 eV relative to the reactant
C 0.377 -0.976 -1.146
C -0.651 0.128 -1.451
Si -2.238 -0.004 -0.466
C 1.242 1.553 2.186
Si 0.921 0.005 1.554
C 1.458 -0.535 -0.149
H 0.876 -1.274 -2.069
H -0.119 -1.877 -0.772
H -0.197 1.111 -1.304
H -0.944 0.087 -2.503
H -3.070 1.205 -0.628
H -2.995 -1.181 -0.942
H 1.738 2.319 1.605
H 0.955 1.833 3.191
H 0.259 -1.026 2.370
H -1.960 -0.203 0.971
H 2.015 0.308 -0.569
H 2.181 -1.345 -0.020

Bond lengths, start to saddle to product (Å; atoms in order): Si3–C4 1.87, 2.48, 4.64; Si5–H16 1.48, 1.75, 2.95; Si3–H16 3.54, 1.59, 1.48